Isomers, calculated energies in kJ/mol (electronic energies, gas phase; best shapes found; ±3 kJ/mol)

C[C@@H]1CCC(=N)[C@@]1(F)OC=N  0
C=C(C)/C(F)=C(/N)CNC=O  4
C=C(C)[C@@]1(F)O[C@H](N)CC1=N  9
C=C(C)/C(F)=C(\N)CNC=O  9
C=C(C)[C@@]1(F)O[C@H](N)NC1=C  23
C=C(C)C(F)(OC=N)C(C)=N  58
C=C(C)C(F)(OC=N)C(=C)N  74